Calculated reactions and barriers (gas phase, electronic energies; products apart; closed-shell steps only)

O=[C:1]=C1CC[CH2:2][O:3][NH:4]1>>O=[CH:1]C(CC[CH:2]=[O:3])=[NH:4]
broken C2–H5, O3–N4; formed C1–H5
ΔE -190 ± 2 kJ/mol   barrier 131 ± 2 kJ/mol

O=[C:1]=C1CCC[O:2][NH:3]1>>O=[C:1]1C(=[NH:3])CCC[O:2]1
broken O2–N3; formed C1–O2
ΔE -264 ± 2 kJ/mol   barrier 146 ± 9 kJ/mol

O=C=C1CC[CH2:1][O:2][NH:3]1>>O=C=C1CC[CH2:1][NH+:3]1[O-:2]
broken C1–O2; formed C1–N3
ΔE +76 ± 2 kJ/mol   barrier 249 ± 9 kJ/mol

C(=[O:1])=[C:2]1NOC[CH2:4][CH2:3]1>>C([OH:1])#[C:2]NOC[CH:4]=[CH2:3]
broken C2–C3, C4–H5; formed O1–H5
ΔE +222 ± 2 kJ/mol   barrier 423 ± 2 kJ/mol


C=C1C(C)=[C:1]=C([NH2:2])OC1N>>C=C1C(C)=[CH:1]C(=[NH:2])OC1N
broken N2–H3; formed C1–H3
ΔE -192 ± 3 kJ/mol   barrier 114 ± 3 kJ/mol

C=C1C(C)=[C:1]=C(N)[O:2][CH:3]1[NH2:4]>>C=C(/C(C)=[CH:1]\C(N)=[O:2])[CH:3]=[NH:4]
broken O2–C3, N4–H5; formed C1–H5
ΔE -180 ± 3 kJ/mol   barrier 246 ± 3 kJ/mol

C=C1[C:1](C)=C=[C:2](N)[O:3][CH:4]1N>>C=C([CH:1](C)C#[C:2]N)[C:4](N)=[O:3]
broken C2–O3, C4–H5; formed C1–H5
ΔE -95 ± 3 kJ/mol   barrier 246 ± 3 kJ/mol

NC1=[C:3]=C([CH3:2])C(=[CH2:1])C(N)O1>>NC1=[C:3]2C(=C([CH3:1])C(N)O1)[CH2:2]2
broken C2–H4; formed C1–H4, C2–C3
ΔE +38 ± 3 kJ/mol   barrier 316 ± 9 kJ/mol


NCC1C/C1=[C:1]1/[CH2:2][NH:3]1>>NCC1CC1=[C:1]=[N:3][CH3:2]
broken C1–C2, N3–H4; formed C2–H4
ΔE -62 ± 2 kJ/mol   barrier 234 ± 2 kJ/mol

NCC1C/C1=[C:1]1/[CH2:2][NH:3]1>>NCC1C/C1=[CH:1]/[CH:2]=[NH:3]
broken C1–N3, C2–H4; formed C1–H4
ΔE -121 ± 2 kJ/mol   barrier 244 ± 2 kJ/mol


C[C@:1]1([CH2:2][NH2:3])C[C@H](F)C1=[O:4]>>C[C:1]1=C([OH:4])C(F)C1.[CH2:2]=[NH:3]
broken C1–C2, N3–H5; formed O4–H5
ΔE +140 ± 3 kJ/mol   barrier 190 ± 3 kJ/mol

C[C@:1]1(CN)[CH2:2][C@H:3](F)[C:4]1=O>>C[C:1](CN)=[CH2:2].O=[C:4]=[CH:3]F
broken C1–C4, C2–C3
ΔE +175 ± 3 kJ/mol   barrier 226 ± 3 kJ/mol

C[C@:1]1(CN)[CH2:2][C@H:3](F)[C:4]1=O>>C[C:1](CN)=[C:4]=O.F[CH:3]=[CH2:2]
broken C1–C2, C3–C4
ΔE +116 ± 3 kJ/mol   barrier 248 ± 3 kJ/mol

C[C@:1]1(CN)C[C@H:2](F)[C:3]1=O>>C[C@:1]1(CN)C[C@@:2]1(F)[CH:3]=O
broken C1–C3, C2–H4; formed C1–C2, C3–H4
ΔE +29 ± 3 kJ/mol   barrier 275 ± 3 kJ/mol

NC[C@@:2]1([CH3:1])C[C@H](F)[C:3]1=O>>NC[C:2](CC(F)[CH:3]=O)=[CH2:1]
broken C1–H4, C2–C3; formed C3–H4
ΔE +17 ± 3 kJ/mol   barrier 304 ± 3 kJ/mol

C[C@]1(C[NH2:1])C[C@H:2](F)[C:3]1=O>>CC1(C[CH2:2]F)C[NH:1][C:3]1=O
broken N1–H4, C2–C3; formed N1–C3, C2–H4
ΔE -66 ± 3 kJ/mol   barrier 308 ± 3 kJ/mol